Computed reactant, transition state and product (electronic energies, gas phase; machine-learned potential, ±1.4 kcal/mol)

Cc1oc(Br)cc1OCl → C=C1OC(Br)=CC1=O.Cl (loss of hydrogen chloride)

Reactant (Å):
C 2.0 -0.5 -0.1
C 0.5 -0.3 -0.1
O -0.3 -1.4 0.4
C -1.6 -1.0 0.4
Br -2.8 -2.2 1.0
C -1.7 0.3 -0.2
C -0.3 0.7 -0.4
O 0.1 1.8 -1.0
Cl -0.0 3.2 0.0
H 2.2 -1.4 0.4
H 2.5 0.3 0.4
H 2.3 -0.6 -1.1
H -2.6 0.8 -0.3

Transition state (Å), 14.0 kcal/mol above it:
C 1.8 -0.3 -0.1
C 0.4 -0.5 -0.2
O -0.3 -1.4 0.4
C -1.7 -1.0 0.3
Br -2.9 -2.2 1.0
C -1.8 0.2 -0.3
C -0.5 0.6 -0.7
O -0.0 1.6 -1.1
Cl 1.5 2.7 0.7
H 2.3 -1.1 0.5
H 1.9 0.7 0.4
H 2.3 -0.2 -1.0
H -2.7 0.7 -0.5

Product (Å), at -39.6 kcal/mol:
C 1.7 -0.7 -0.0
C 0.4 -0.6 0.0
O -0.4 -1.7 0.3
C -1.7 -1.3 0.3
Br -3.0 -2.6 0.6
C -1.9 0.0 0.0
C -0.5 0.6 -0.2
O -0.2 1.7 -0.4
Cl 2.7 2.9 -0.6
H 2.2 -1.6 0.1
H 1.5 2.5 -0.6
H 2.3 0.2 -0.3
H -2.8 0.5 -0.0

Changing bonds at start, saddle and product (Å; atoms numbered as listed): C1–H11 1.09, 1.15, 3.20; O8–Cl9 1.73, 2.57, 3.11; Cl9–H11 3.83, 2.07, 1.30